Lowest calculated barriers found (gas phase, electronic energies; reactants and products apart; closed-shell steps only; machine-learned potential)

Reactions of CC(=O)F.c1ccncc1

| product | reaction energy (kcal/mol) | barrier (kcal/mol) |
|---|---|---|
| C=C(F)OC1C=CC=CN1 | 34.8 ± 0.7 | 40.5 ± 0.7 |
| C[C@]1(F)O[C@H]2C=C[C@@H]1C=N2 | 24.5 ± 0.8 | 44.9 ± 0.8 |
| C[C@]1(F)O[C@H]2C=C[C@@H]1N=C2 | 26.9 ± 0.8 | 47.3 ± 0.7 |
| C[C@]1(F)O[C@@H]2C=C[C@H]1N=C2 | 28.1 ± 0.8 | 49.6 ± 0.7 |
| C=C(F)OC1C=NC=CC1 | 45.1 ± 0.7 | 68.5 ± 0.7 |

Reactions of C=CN(C)C.NC(=O)CC(=O)F

| product | reaction energy (kcal/mol) | barrier (kcal/mol) |
|---|---|---|
| CC(NC(=O)CC(=O)F)N(C)C | -15.5 ± 0.8 | 35.9 ± 0.8 |

Reactions of FC1(/C=C\S)CCN1

| product | reaction energy (kcal/mol) | barrier (kcal/mol) |
|---|---|---|
| F.S=C/C=C1/CCN1 | -0.3 ± 0.6 | 19.1 ± 0.6 |
| F.S/C=C\C1=NCC1 | 6.0 ± 0.6 | 37.3 ± 0.6 |
| F.S/C=C\C1=CCN1 | 17.4 ± 0.6 | 42.0 ± 0.6 |
| F.SC=C=C1CCN1 | 30.2 ± 0.6 | 45.9 ± 0.6 |
| CCN/C(F)=C/C=S | -11.9 ± 0.6 | 51.6 ± 0.6 |
| FC1(CC=S)CCN1 | -2.8 ± 0.6 | 61.1 ± 0.6 |
| FC1(/[C-]=C\S)CC[NH2+]1 | 60.8 ± 0.6 | 67.6 ± 0.6 |

Reactions of O=C(F)C[N+](=O)[O-]

| product | reaction energy (kcal/mol) | barrier (kcal/mol) |
|---|---|---|
| O=C(F)/C=[N+](/[O-])O | 10.0 ± 0.5 | 57.0 ± 0.5 |
| C=[N+]([O-])OC(=O)F | 14.2 ± 0.5 | 57.8 ± 0.5 |
| F.O=C=C[N+](=O)[O-] | 27.5 ± 0.5 | 61.5 ± 0.5 |
| O=NOCC(=O)F | -1.3 ± 0.5 | 66.5 ± 0.5 |
| O=[N+]([O-])/C=C(/O)F | 20.3 ± 0.5 | 70.8 ± 0.5 |

Reactions of CCC(=N)C(=O)Cl

| product | reaction energy (kcal/mol) | barrier (kcal/mol) |
|---|---|---|
| CCC#N.Cl.[C-]#[O+] | 8.2 ± 0.5 | 37.6 ± 0.5 |
| CCC1=NC1(O)Cl | 33.2 ± 0.5 | 64.1 ± 2.1 |
| C/C=C(\N)C(=O)Cl | -2.1 ± 0.5 | 73.8 ± 0.5 |
| N=C1CCC1(O)Cl | 19.0 ± 0.5 | 95.5 ± 0.5 |
| CC.N#CC(=O)Cl | 20.4 ± 0.5 | 104.5 ± 0.5 |

Reactions of C=CC(C=C)=NCNC

| product | reaction energy (kcal/mol) | barrier (kcal/mol) |
|---|---|---|
| C=C/C(=C/CNC)N=C | 2.0 ± 0.6 | 27.0 ± 0.6 |